Computed reactions, easiest found (electronic energies, gas phase; reactants and products apart; closed-shell steps only; machine-learned potential)

reaction, barrier, reaction energy (kJ/mol)
COCN=C=O.FB(F)F -> COC/N=C(\F)OB(F)F | 122 ± 3 | +63 ± 3
COCN=C=O.FB(F)F -> C=N/C(O[B-](F)(F)F)=[O+]/C | 171 ± 3 | -44 ± 3
COCN=C=O.FB(F)F -> COC(N=C=O)B(F)F.F | 297 ± 3 | +152 ± 3
CC=C=CC(C)(C)Br -> C/C=C(\Br)C=C(C)C | 154 ± 2 | -49 ± 2
CC=C=CC(C)(C)Br -> Br.C=C(C)C=C=CC | 174 ± 2 | +80 ± 2
CC=C=CC(C)(C)Br -> C/C=C/[C@@H]1C[C@]1(C)Br | 253 ± 9 | -7 ± 2
CC=C=CC(C)(C)Br -> C/C=C\[C@@H]1C[C@@]1(C)Br | 259 ± 9 | -3 ± 2
CC=C=CC(C)(C)Br -> C#CCC.C=C(C)Br | 270 ± 2 | +121 ± 2
CC=C=CC(C)(C)Br -> C=C/C=C/C(C)(C)Br | 298 ± 2 | -54 ± 2
C=CC=C.O=C=NCO -> OC/N=C1/CC=CCO1 | 151 ± 3 | -40 ± 3
CC(=O)CN=C=O.CP(C)C -> CP(C)CC(C)(O)CN=C=O | 336 ± 3 | -44 ± 3
CC(=O)CN=C=O.CP(C)C -> CC(=O)C/N=C(\O)CP(C)C | 338 ± 3 | -19 ± 3
C=P.O=C=NCOC(F)(F)F -> CPC(=O)/N=C\OC(F)(F)F | 107 ± 3 | -82 ± 3
C=P.O=C=NCOC(F)(F)F -> C=PN(C=O)COC(F)(F)F | 168 ± 3 | -106 ± 3
C=P.O=C=NCOC(F)(F)F -> C=PO/C=N/COC(F)(F)F | 192 ± 3 | -65 ± 3
C=P.O=C=NCOC(F)(F)F -> C=PO/C=N\COC(F)(F)F | 205 ± 3 | -54 ± 3
C=P.O=C=NCOC(F)(F)F -> O=C=NCCPOC(F)(F)F | 235 ± 3 | -176 ± 3
C=C(C#CCOC)CO -> C=C=CC(=C)CO.C=O | 198 ± 2 | +31 ± 2
C=C(C#CCOC)CO -> C=C=C=CCOC.C=O | 226 ± 2 | +121 ± 2
C=C(C#CCOC)CO -> C=C1CO/C1=C/COC | 346 ± 2 | -17 ± 2
C=C(C#CCOC)CO -> COCC1=C=C(C)CO1 | 410 ± 2 | +85 ± 2
Cl.O=C=NCOC(F)(F)F -> O=C(Cl)NCOC(F)(F)F | 110 ± 3 | -69 ± 3
Cl.O=C=NCOC(F)(F)F -> O/C(Cl)=N/COC(F)(F)F | 137 ± 3 | +10 ± 3
CCC(=S)C(=O)OC#N -> CCC(=C=O)SN=C=O | 81 ± 3 | -28 ± 3
CCC(=S)C(=O)OC#N -> C/C=C1/SC1(O)OC#N | 259 ± 3 | +112 ± 3
CCC(=S)C(=O)OC#N -> C/C=C(\S)C(=O)OC#N | 262 ± 3 | -23 ± 3
CCC(=S)C(=O)OC#N -> N#CO.O=C1CCC1=S | 290 ± 3 | +113 ± 3